Easiest reactions found, calculated (gas phase, no zero-point energy; relative to separate molecules; machine-learned potential)

O=[O+][O-].c1ccccc1
1. C1=C[C@@H]2OOO[C@@H]2C=C1; activation energy 13 ± 1 kcal/mol; ΔE -22 ± 1 kcal/mol
2. OOOc1ccccc1; activation energy 33 ± 2 kcal/mol; ΔE -45 ± 1 kcal/mol
C=[N+]=[N-].NC(=O)c1ccccc1
1. NC(=O)C1=CC=C[C@@H]2N=NC[C@H]12; activation energy 25 ± 1 kcal/mol; ΔE -6 ± 1 kcal/mol
2. NC(=O)C1=C[C@@H]2N=NC[C@@H]2C=C1; activation energy 25 ± 1 kcal/mol; ΔE -4 ± 1 kcal/mol
3. NC(=O)[C@@]12C=CC=C[C@@H]1CN=N2; activation energy 26 ± 1 kcal/mol; ΔE -5 ± 1 kcal/mol
4. NC(=O)C1=C[C@@H]2CN=N[C@@H]2C=C1; activation energy 27 ± 1 kcal/mol; ΔE -4 ± 1 kcal/mol
5. NC1(c2ccccc2)N=NCO1; activation energy 32 ± 1 kcal/mol; ΔE -7 ± 1 kcal/mol
C=CO.Nc1ccc(-c2ccccc2)cc1
1. NC1(CC=O)C=CC(c2ccccc2)=CC1; activation energy 41 ± 1 kcal/mol; ΔE 6 ± 1 kcal/mol